Calculated reactions, lowest barriers found (electronic energies, gas phase; products apart; ±0.8 kcal/mol)

Reactions of C=NC(C)C/N=N\C(N)=N/O

| product | reaction energy (kcal/mol) | barrier (kcal/mol) |
|---|---|---|
| C=NC(C)CN/N=C(/N)N=O | +2.7 | 37.7 |
| C=NC(C)/C=N/N=C(/N)NO | -14.9 | 42.3 |
| C=NN(C/N=C\C)/C(N)=N\O | -6.6 | 54.8 |
| C=NC(C)C=[N+]=[N-].N/C=N/O | +12.6 | 55.0 |
| C=NC(C)C/N=N\C(=N)NO | +3.2 | 55.2 |
| C=CN=C.C=NN/C(N)=N\O | +16.4 | 61.7 |